Calculated start, saddle point and product (gas phase, no zero-point energy; from a machine-learned potential, ±3 kJ/mol)

C=C=C=C=NC(=N)S → C=C=CC#N.N#CS

12
reactant, positions in Å
C 2.6 0.5 -2.6
C 1.7 0.4 -1.5
C 0.9 0.3 -0.5
C 0.1 0.3 0.5
N -0.6 0.2 1.5
C -1.8 -0.4 1.4
N -2.4 -1.1 0.5
S -2.7 -0.3 3.0
H 2.5 1.3 -3.3
H 3.3 -0.3 -2.7
H -1.8 -1.0 -0.3
H -1.7 0.4 3.6

12
transition state, 92 kJ/mol above the reactant
C 2.0 0.1 -2.7
C 1.3 0.2 -1.5
C 0.6 0.2 -0.5
C 0.5 0.6 0.8
N -0.1 0.6 1.9
C -1.7 -0.4 1.4
N -1.8 -0.8 0.3
S -2.6 -0.4 2.9
H 1.9 0.9 -3.4
H 2.7 -0.7 -2.9
H -0.9 -0.5 -0.3
H -1.7 0.4 3.5

12
product, -121 kJ/mol relative to the reactant
C 2.4 0.6 -2.1
C 1.4 0.3 -1.4
C 0.4 -0.0 -0.7
C 0.3 0.4 0.7
N 0.1 0.7 1.8
C -2.7 -0.9 1.2
N -2.6 -1.3 0.1
S -2.8 -0.5 2.9
H 2.5 1.5 -2.7
H 3.3 -0.1 -2.2
H -0.5 -0.6 -1.1
H -1.7 0.2 2.9

Changing bonds at start, saddle and product (Å; atoms numbered as listed): N5–C6 1.44, 2.00, 3.28; N7–H11 1.02, 1.15, 2.50; C3–H11 3.06, 1.60, 1.08


CCC1CONS1 → CCC(C[O-])[S+]=N (ring opening)

16
reactant, positions in Å
C 1.3 -0.7 -1.8
C 1.1 -0.1 -0.4
C -0.2 -0.4 0.2
C -0.4 0.1 1.6
O -1.6 0.7 1.8
N -1.8 1.5 0.7
S -1.6 0.3 -0.7
H 0.6 -0.3 -2.5
H 1.2 -1.8 -1.7
H 2.3 -0.5 -2.2
H 1.9 -0.5 0.3
H 1.2 1.0 -0.5
H -0.4 -1.5 0.2
H -0.2 -0.6 2.4
H 0.4 0.9 1.8
H -2.8 1.7 0.7

16
transition state, 137 kJ/mol above the reactant
C 1.2 -0.7 -1.7
C 1.0 -0.1 -0.3
C -0.3 -0.4 0.3
C -0.4 -0.1 1.8
O -1.6 -0.1 2.4
N -1.6 1.8 0.1
S -1.7 0.4 -0.6
H 0.5 -0.3 -2.4
H 1.1 -1.8 -1.7
H 2.2 -0.5 -2.1
H 1.8 -0.5 0.4
H 1.2 1.0 -0.3
H -0.6 -1.5 0.2
H 0.3 -0.7 2.3
H 0.0 0.9 1.9
H -2.4 2.4 -0.3

16
product, 123 kJ/mol relative to the reactant
C 1.2 -0.7 -1.7
C 1.0 -0.2 -0.2
C -0.4 -0.5 0.3
C -0.5 -0.1 1.8
O -1.6 -0.6 2.4
N -1.2 1.9 -0.3
S -1.7 0.4 -0.5
H 0.5 -0.1 -2.3
H 1.0 -1.7 -1.7
H 2.2 -0.4 -2.0
H 1.7 -0.7 0.4
H 1.2 0.9 -0.2
H -0.6 -1.5 0.2
H 0.4 -0.4 2.4
H -0.6 1.0 1.9
H -1.9 2.5 -0.7

Changing bonds at start, saddle and product (Å; atoms numbered as listed): O5–N6 1.44, 2.96, 3.69


C=NC1CC(C)=C(C=O)C1=S → C=NC1CC(=C)/C(=C\O)C1=S ([1,5] hydrogen shift)

20
reactant, positions in Å
C 2.1 1.5 2.3
N 1.5 0.5 1.8
C 1.0 0.7 0.5
C 1.0 -0.6 -0.3
C -0.4 -0.8 -0.8
C -0.7 -2.0 -1.7
C -1.2 0.2 -0.4
C -2.6 0.3 -0.6
O -3.2 -0.4 -1.4
C -0.5 1.1 0.5
S -1.0 2.5 1.2
H 2.5 1.4 3.4
H 2.4 2.4 1.8
H 1.6 1.5 -0.0
H 1.7 -0.6 -1.1
H 1.3 -1.4 0.3
H -0.9 -1.6 -2.7
H 0.0 -2.7 -1.7
H -1.7 -2.4 -1.3
H -3.2 1.1 -0.1

20
transition state, 134 kJ/mol above the reactant
C 2.1 1.5 2.3
N 1.4 0.6 1.9
C 1.0 0.7 0.5
C 1.0 -0.7 -0.2
C -0.3 -0.7 -1.0
C -0.7 -1.7 -1.8
C -1.1 0.3 -0.5
C -2.5 0.0 -0.5
O -3.0 -0.9 -1.1
C -0.4 1.2 0.4
S -1.0 2.5 1.2
H 2.4 1.5 3.4
H 2.4 2.4 1.8
H 1.7 1.4 -0.1
H 1.9 -0.8 -0.9
H 1.1 -1.5 0.5
H -1.2 -1.4 -2.8
H -0.1 -2.6 -2.0
H -2.0 -1.7 -1.4
H -3.1 0.6 0.2

20
product, 41 kJ/mol relative to the reactant
C 2.3 1.6 2.2
N 1.6 0.6 1.9
C 1.0 0.5 0.6
C 1.0 -0.9 0.0
C -0.2 -0.9 -0.9
C -0.3 -1.6 -2.1
C -1.2 0.1 -0.4
C -2.5 0.1 -0.5
O -3.2 -0.7 -1.3
C -0.5 1.0 0.6
S -1.1 2.2 1.4
H 2.7 1.7 3.2
H 2.4 2.4 1.5
H 1.5 1.2 -0.1
H 1.9 -1.2 -0.5
H 0.8 -1.6 0.9
H -1.1 -1.4 -2.8
H 0.5 -2.2 -2.4
H -2.6 -1.4 -1.6
H -3.1 0.9 -0.0

Changing bonds at start, saddle and product (Å; atoms numbered as listed): C6–H19 1.09, 1.39, 2.37; O9–H19 2.52, 1.26, 0.97